Isomers, calculated energies in kcal/mol (electronic energies, gas phase; best shapes found; machine-learned potential, ±0.7 kcal/mol)

C=NOC(=O)CC(=C)C  0.0
C=CCCC(=O)ON=C  2.1
C=NOC(=O)CC1CC1  8.4

C[Si@H]1OC[C@H]2SSCC[C@@H]21  0.0
C=C1SSCC[C@@H]1[Si@@H](C)O  4.0
CC(=S)[C@H](CC=S)[Si@@H](C)O  18.1
C=CC(C(=C)[SH]=S)[SiH](C)O  43.3
C[SiH]([O-])C1CC[S+]2SC12C  66.5